Calculated reactions, lowest barriers found (gas phase, no zero-point energy; products apart)

Reactant: O=C(O)N(CO)c1cccs1
Product: C=O.OC(O)=Nc1cccs1
Barrier: 135 ± 3 kJ/mol
Reaction energy: +141 ± 3 kJ/mol

Reactant: O=C(O)N(CO)c1cccs1
Product: O=C=O.OC/N=C1/CC=CS1
Barrier: 146 ± 3 kJ/mol
Reaction energy: +46 ± 3 kJ/mol

Reactant: O=C(O)N(CO)c1cccs1
Product: O=C=O.OCNc1cccs1
Barrier: 194 ± 3 kJ/mol
Reaction energy: +7 ± 3 kJ/mol

Reactant: O=C(O)N(CO)c1cccs1
Product: C=O.O=C(O)/N=C1\CC=CS1
Barrier: 227 ± 3 kJ/mol
Reaction energy: +144 ± 3 kJ/mol

Reactant: O=C(O)N(CO)c1cccs1
Product: C=O.O=C(O)Nc1cccs1
Barrier: 262 ± 3 kJ/mol
Reaction energy: +74 ± 3 kJ/mol

Reactant: O=C(O)N(CO)c1cccs1
Product: OC1(O)OCN1c1cccs1
Barrier: 264 ± 3 kJ/mol
Reaction energy: +135 ± 3 kJ/mol

Reactant: O=C(O)N(CO)c1cccs1
Product: O=C(O)N1CO[C@H]2C=CS[C@@H]21
Barrier: 348 ± 4 kJ/mol
Reaction energy: +120 ± 3 kJ/mol

Reactant: CP(C)N(C(=O)O)C(=O)O
Product: CP(C)N=C(O)O.O=C=O
Barrier: 65 ± 3 kJ/mol
Reaction energy: +37 ± 3 kJ/mol

Reactant: CP(C)N(C(=O)O)C(=O)O
Product: CP(C)/N=C(\O)OC(=O)O
Barrier: 197 ± 3 kJ/mol
Reaction energy: +109 ± 3 kJ/mol

Reactant: CP(C)N(C(=O)O)C(=O)O
Product: C=PC.O=C(O)N=C(O)O
Barrier: 226 ± 3 kJ/mol
Reaction energy: +177 ± 3 kJ/mol

Reactant: O=C(O)N(Br)Br
Product: BrNBr.O=C=O
Barrier: 144 ± 2 kJ/mol
Reaction energy: -49 ± 2 kJ/mol

Reactant: O=C(O)N(Br)Br
Product: O/C(=N\Br)OBr
Barrier: 186 ± 9 kJ/mol
Reaction energy: +81 ± 2 kJ/mol

Reactant: O=C(O)N(Br)Br
Product: Br.O=C1ON1Br
Barrier: 218 ± 2 kJ/mol
Reaction energy: +188 ± 2 kJ/mol

Reactant: CC#CN(Oc1ccccc1)C(=O)O
Product: CC=C=NOc1ccccc1.O=C=O
Barrier: 152 ± 4 kJ/mol
Reaction energy: -84 ± 4 kJ/mol

Reactant: CC#CN(Oc1ccccc1)C(=O)O
Product: CC#CNOc1ccccc1.O=C=O
Barrier: 178 ± 4 kJ/mol
Reaction energy: -21 ± 4 kJ/mol

Reactant: CC#CN(Oc1ccccc1)C(=O)O
Product: CC#CN1O[C@H]2C=CC=C[C@@H]2OC1=O
Barrier: 365 ± 4 kJ/mol
Reaction energy: +136 ± 4 kJ/mol